Calculated reaction energies (gas phase, electronic energies; reactants and products apart; ±0.02 eV)

# C#CC(C)SCO

| product | reaction energy (eV) | kind |
|---|---|---|
| C=C=CC.OC=S | 0.28 |  |
| C#CC(C)S.C=O | 0.88 | loss of formaldehyde |
| C=C1OCSC1C | -1.17 |  |
| C=S.CC=C=CO | 1.08 |  |
| CC1C=COCS1 | -1.20 |  |

* * *

# C=C1COC1=O.Fc1nccn1Br

| product | reaction energy (eV) | kind |
|---|---|---|
| FC1=N[C@@H]2CC3=C(OC3)O[C@@H]2N1Br | 0.50 | [4+2] cycloaddition |
| O=C1OC=C1CC1CN=C(F)N1Br | -0.07 | addition |

* * *

# C=C(OC)OC/C=C\S

| product | reaction energy (eV) | kind |
|---|---|---|
| C=CC(S)CC(=O)OC | -1.53 | [3,3] sigmatropic shift |

* * *

# C=CCP(C)C=O

| product | reaction energy (eV) | kind |
|---|---|---|
| C=CCO/C=P\C | 0.82 | [3,3] sigmatropic shift |
| CP1C=CCC1O | -0.45 |  |
| C=CCC1OP1C | 0.10 |  |
| CP1CCCC1=O | -1.08 |  |
| C=C/C=P\C.C=O | 1.18 | loss of formaldehyde |
| C=C/C=P/C.C=O | 1.17 | loss of formaldehyde |
| CP1CC=CC1O | -0.49 |  |